Calculated reactions, lowest barriers found (gas phase, electronic energies; relative to separate molecules; machine-learned potential, ±2 kJ/mol)

Reactions of C=C=CCC=C.[SiH4]

| product | barrier (kJ/mol) | reaction energy (kJ/mol) | kind |
|---|---|---|---|
| C=CC/C=C\C[SiH3] | 195 | -176 | addition |
| C=CC/C=C(\C)[SiH3] | 227 | -178 | addition |
| C=C=CCCC[SiH3] | 242 | -128 | addition |